Loss of methanol, calculated (gas phase, no zero-point energy; products apart; closed-shell steps only; ±0.6 kcal/mol)

(barrier, reaction energy; kcal/mol)
BSCCC(=C)OC>>BSCCC#C.CO  82.5  35.6
CC[C@]1(OC)C[C@@H]1CCl>>C/C=C1\CC1CCl.CO  78.9  27.1
COC[C@H](C)[C@@](C)(N)F>>C=C(C)C(C)(N)F.CO  74.2  16.5
CC[C@]1(OC)C[C@@H]1CCl>>CCC1=C(CCl)C1.CO  81.7  40.2
CCCN(O)CCOC>>C=CN(O)CCC.CO  70.8  14.0
CC#CC(C)NOC>>CC#CC(C)=N.CO  58.6  -24.6